Loss of carbon monoxide, calculated barrier (gas phase, electronic energies; closed-shell steps only; machine-learned potential, ±0.5 kcal/mol)

barrier in kcal/mol
CCCCC1COC1=O | CCCCCC=O.[C-]#[O+] | 81.2
O=C=C1N=C(F)[SiH2]O1 | Fc1nco[siH]1.[C-]#[O+] | 63.8
COCOC(C)NC=O | COCOC(C)N.[C-]#[O+] | 85.4
C/C=C(\CC)OC=O | C/C=C(/O)CC.[C-]#[O+] | 64.3
C/C=C(/C)CC(=O)F | C/C=C(/C)CF.[C-]#[O+] | 89.2
O=C=C1N=CNO1 | N=CN=C=O.[C-]#[O+] | 12.1
C[C@@H]1N(C)[C@]1(C)C(=O)F | C[C@@H]1N(C)[C@]1(C)F.[C-]#[O+] | 77.1
BC(=C=O)C#CC | BC#CC=C.[C-]#[O+] | 80.0